Calculated reactions, lowest barriers found (gas phase, no zero-point energy; products apart, ions in contact; closed-shell steps only; from a machine-learned potential)

reaction, reaction energy, barrier (kcal/mol)
CO/C(O)=C/C(C)=O>>CC(=O)C=C=O.CO,15.5 ± 0.3,44.1 ± 0.3
CO/C(O)=C/C(C)=O>>C.COC(=O)C=C=O,1.6 ± 0.3,45.7 ± 0.4
CO/C(O)=C/C(C)=O>>C=C(O)/C=C(\O)OC,11.1 ± 0.3,66.1 ± 0.3
N#C/C(F)=C/O>>[C-]#[N+]/C(F)=C/O,22.8 ± 0.4,59.1 ± 0.4
N#C/C(F)=C/O>>N#CC(F)[C]O,48.5 ± 0.4,73.3 ± 0.4
N#C/C(F)=C/O>>N#CC(F)C=O,0.6 ± 0.4,75.3 ± 0.4
N#C/C(F)=C/O>>N=C=C(F)C=O,21.1 ± 0.4,96.0 ± 0.5
F/C(Cl)=C1\N=CC1F>>F/C=C/N=C=C(F)Cl,7.9 ± 0.6,38.5 ± 0.6
F/C(Cl)=C1\N=CC1F>>[C-]#[N+]/C(=C/F)C(F)Cl,-9.7 ± 0.6,82.0 ± 0.6
F/C(Cl)=C1\N=CC1F>>FC(F)(Cl)C1=NC=C1,21.6 ± 0.6,85.3 ± 0.6
F/C(Cl)=C1\N=CC1F>>FC1=CN=C1C(F)Cl,27.5 ± 0.6,88.3 ± 0.7
F/C(Cl)=C1\N=CC1F>>FC1=C(Cl)C(F)C=N1,-26.6 ± 0.6,89.7 ± 2.1
OC12COC1=CNO2>>N=C[C@@]12OC[C@]1(O)O2,-35.3 ± 0.6,18.2 ± 0.9
OC12COC1=CNO2>>[O-]/[NH+]=C\C1=C(O)CO1,-17.0 ± 0.6,20.2 ± 0.6
OC12COC1=CNO2>>COc1c[nH]oc1=O,-51.5 ± 0.6,32.5 ± 0.6
OC12COC1=CNO2>>C1=NOC2=C1OC2.O,5.3 ± 0.6,59.0 ± 0.6
C1=C[C@H]2[C@@H]1[C@@H]2c1ccco1>>C1=CC(c2ccco2)C=C1,-45.1 ± 0.4,29.9 ± 2.2
C1=C[C@H]2[C@@H]1[C@@H]2c1ccco1>>C1=CC(c2ccco2)=CC1,-51.3 ± 0.4,68.0 ± 0.4
C1=C[C@H]2[C@@H]1[C@@H]2c1ccco1>>O=CC=C=C[C@@H]1[C@H]2C=C[C@@H]12,31.7 ± 0.4,87.7 ± 0.5
CN(CN)C(C)(C)Cl>>C=N.CNC(C)(C)Cl,18.3 ± 0.6,69.7 ± 0.6
CN(CN)C(C)(C)Cl>>CN(Cl)C(C)(C)CN,27.2 ± 0.6,72.6 ± 0.6
CN(CN)C(C)(C)Cl>>C=C(C)[NH+](C)CN.[Cl-],25.8 ± 0.6,75.0 ± 0.6
CC#C/C(C=C(C)C)=N\OCl>>CC(Cl)=C=C(C=C(C)C)N=O,-26.6 ± 0.8,17.8 ± 2.1
CC#C/C(C=C(C)C)=N\OCl>>C=C=C1/C(=N\OCl)C1C(C)C,33.9 ± 0.8,66.3 ± 0.8
CC1=CC(=C=N)NOC1S>>C/C(C=O)=C/C(=N)C(=N)S,-50.9 ± 0.7,32.9 ± 0.7
CC1=CC(=C=N)NOC1S>>C/C(=C/C(=N)C=N)C(=O)S,-50.3 ± 0.7,37.8 ± 0.7
CC1=CC(=C=N)NOC1S>>C/C(=C/C(=N)C#N)C(O)S,-49.3 ± 0.7,50.4 ± 0.7
CC1=CC(=C=N)NOC1S>>CC1=CC(C=N)=NOC1S,-24.2 ± 0.7,53.0 ± 0.7
CC1=CC(=C=N)NOC1S>>C[C@@]12CC(=C=N)NO[C@@H]1S2,5.7 ± 0.7,60.0 ± 0.8
CC1=CC(=C=N)NOC1S>>C/C(C=S)=C/C(=C=N)NO,9.8 ± 0.7,67.0 ± 0.7
N#CC/C(O)=C/C(=O)CF>>N#CCC(=O)/C=C(\O)CF,0.3 ± 0.7,5.2 ± 0.7
N#CC/C(O)=C/C(=O)CF>>C=C=N.O=C=CC(=O)CF,48.2 ± 0.7,64.8 ± 0.7
N#CC/C(O)=C/C(=O)CF>>CF.N#CCC(=O)C=C=O,24.9 ± 0.7,68.3 ± 0.7
NCPO>>[NH3+]C[P-]O,41.2 ± 0.3,48.5 ± 0.3
NCPO>>C=N.OP,27.2 ± 0.3,54.6 ± 0.3
NCPO>>C1NP1.O,29.1 ± 0.3,60.2 ± 0.3
NCPO>>C[NH2+]P[O-],6.0 ± 0.3,63.6 ± 2.0
NCPO>>NC=P.O,21.5 ± 0.3,67.2 ± 0.3
NCPO>>NCP=O.[H][H],27.9 ± 0.3,69.5 ± 0.3
NCPO>>CN.O=P,26.5 ± 0.3,72.8 ± 0.3
C[C@@H](Cl)[C@H](CF)[C@@H]1CO1>>CC(=O)[C@@H](CF)[C@@H](C)Cl,-29.3 ± 0.6,61.5 ± 2.1
O=C1C=C[C]S1>>O=C=CC=C=S,-18.5 ± 2.0,9.8 ± 2.1
O=C1C=C[C]S1>>O=C1C=C=CS1,3.1 ± 2.0,74.1 ± 2.0
O=C1C=C[C]S1>>OC1=C=C[C]S1,41.8 ± 2.0,81.1 ± 2.0